Isomers, calculated energies in kcal/mol (gas phase, no zero-point energy; best shapes found; ±0.6 kcal/mol)

isomer,energy
CCC1=NCC=C1C,0.0
CCC1=C(C)CC=N1,2.8
C=C1CCN=C1CC,4.1
CCC1=NC=CC1C,4.2

isomer,energy
C=C(O)/C(Cl)=N/C,0.0
CN1CC(O)=C1Cl,29.9
CN([C]Cl)CC=O,37.1

isomer,energy
O=C1CN(O)CCCN1,0.0
OC1=NCCCN(O)C1,10.6
CCC/N=C(/O)CN=O,28.7
C=CN(O)CC(O)N=C,40.2

isomer,energy
COC1=CCCC=C1,0.0
C=C1CC=C(OC)C1,4.3
COC1C=CC=CC1,4.9
COC1C=CCC=C1,5.0
COC1=C[C@@H]2C[C@@H]2C1,11.1
C=C/C=C\C(=C)OC,17.6

isomer,energy
CCC1=C(C)CC(N)B1,0.0
C/C(CCN)=C1/BCC1,26.3
B/C(C=C)=C(/C)CCN,28.6
B=CC/C=C(\C)CCN,49.2

isomer,energy
CC[Si@@H]1CC[C@@H](C)O1,0.0
CC[Si@@H]1CC[C@@H](O)C1,26.2
C=C[SiH2]CCC(C)O,50.4
CC(O)CC[SiH]1CC1,57.7
CC/[SiH]=C\CC(C)O,68.6